Partners for O=[N+]([O-])[SiH2]Cl: lowest computed barriers found (gas phase, electronic energies; reactants and products apart; closed-shell steps only; ±1.8 kJ/mol)

barrier and reaction energy in kJ/mol
water → O=NO.O[SiH2]Cl   -1   -102
hydrogen chloride → Cl[SiH2]Cl.O=NO   37   -100
borane → BCl.O=[N+]([O-])[SiH3]   39   -7
methanethiol → CS[SiH2]Cl.O=NO   48   -68
phosphine → Cl[SiH2]N1O[PH3]O1   123   -6
silane → O=[N+]([O-])[SiH3].[SiH3]Cl   152   3
trimethylamine → C.CN(C)[SiH](Cl)[N+](=O)[O-]   248   -150